Lowest calculated barriers found (gas phase, no zero-point energy; products apart)

Reactant: CN1[C@@]2(C)C[C@H](F)[C@@]12C
Product: CC1=[N+](C)[C-](C)C(F)C1
Barrier: 165 ± 9 kJ/mol
Reaction energy: -7 ± 3 kJ/mol

Reactant: CN1[C@@]2(C)C[C@H](F)[C@@]12C
Product: CN1[C@@]2(C)C=C[C@@]12C.F
Barrier: 279 ± 3 kJ/mol
Reaction energy: 125 ± 3 kJ/mol

Reactant: CN1[C@@]2(C)C[C@H](F)[C@@]12C
Product: C=C1C[C@H](F)[C@@]1(C)NC
Barrier: 291 ± 3 kJ/mol
Reaction energy: -37 ± 3 kJ/mol